Computed reactions, easiest found (gas phase, no zero-point energy; relative to separate molecules; products apart, ions in contact)

{"reactant": "CC1=C(CBr)CCC=N1", "reactions_kcal_mol": [{"product": "Br.C=C1CCC=NC1=C", "barrier": 37, "reaction_energy": 21, "error": 1, "type": "loss of hydrogen bromide"}, {"product": "C=C1CCC(Br)N=C1C", "barrier": 39, "reaction_energy": -2, "error": 1, "type": "[1,5] shift of a group"}, {"product": "CC1=NC=CCC1CBr", "barrier": 44, "reaction_energy": 1, "error": 1, "type": "[1,5] hydrogen shift"}, {"product": "CC1=NCCC=C1CBr", "barrier": 45, "reaction_energy": 0, "error": 1, "type": "[1,5] hydrogen shift"}, {"product": "C[C@]12N[C@H]1CC=C2CBr", "barrier": 84, "reaction_energy": 16, "error": 1}]}
{"reactant": "C/C=C/OC#CN1OS1.SN1CCOC1", "reactions_kcal_mol": [{"product": "C/C=C/[O+]=C=CN1OS1.[S-]N1CCOC1", "barrier": 18, "reaction_energy": 9, "error": 2, "type": "hydrogen transfer between molecules"}]}
{"reactant": "C/C(O)=[O+]/CC(=O)O", "reactions_kcal_mol": [{"product": "CC1=[O+]CC(O)(O)O1", "barrier": 10, "reaction_energy": 5, "error": 1}, {"product": "Cc1occ(O)[o+]1.O", "barrier": 64, "reaction_energy": 23, "error": 1, "type": "loss of water"}]}